Computed reactions and their energies (gas phase, no zero-point energy; products apart; closed-shell steps only; ±0.02 eV)

O=C1N=CC[CH:1]1[CH:2]=[S:3]>>O=C1N=CC[C:1]12[CH2:2][S:3]2
broken C1–H4; formed C1–S3, C2–H4
energy change -0.06 eV

O=C1C([CH:3]=[S:4])[CH2:2]C=[N:1]1>>O=C1C2[CH:2]=C[N:1]1[S:4][CH2:3]2
broken C2–H5; formed N1–S4, C3–H5
energy change 0.70 eV

S=C[CH:2]1CC=NC1=[O:1]>>S=C[C:2]1=C([OH:1])N=CC1
broken C2–H3; formed O1–H3
energy change -0.17 eV

S=C[CH:3]1CC=N[C:2]1=[O:1]>>S=C[C@:3]12CC=N[C@H:2]1[O:1]2
broken C3–H4; formed O1–C3, C2–H4
energy change 1.22 eV

S=CC1C(=[O:1])N=C[CH2:2]1>>S=CC1C([OH:1])=NC=[CH:2]1
broken C2–H3; formed O1–H3
energy change 0.35 eV

* * *

C=CN1C(N)=C[O:2][CH2:1]1>>C=C[N+](/C(N)=C\[O-:2])=[CH2:1]
broken C1–O2
energy change 0.82 eV

C=CN1CO[CH:1]=C1[NH2:2]>>C=CN1CO[CH2:1]C1=[NH:2]
broken N2–H3; formed C1–H3
energy change -0.68 eV

NC1=[CH:4]OC[N:3]1[CH:2]=[CH2:1]>>NC1=[N:3]CO[CH2:4]1.[CH:1]#[CH:2]
broken C1–H5, C2–N3; formed C4–H5
energy change 0.83 eV

* * *

C[N:3]([CH2:2]C=[CH2:1])[CH2:4]CS>>C([CH3:1])=[CH2:2].C/[N:3]=[CH:4]/CS
broken C2–N3, C4–H5; formed C1–H5
energy change 0.43 eV

SCC[N:3]([CH2:2]C=[CH2:1])[CH3:4]>>C([CH3:1])=[CH2:2].SCC[N:3]=[CH2:4]
broken C2–N3, C4–H5; formed C1–H5
energy change 0.56 eV

CN(CC[SH:3])C[CH:2]=[CH2:1]>>CN1CC[S:3][CH2:1][CH2:2]C1
broken S3–H4; formed C1–S3, C2–H4
energy change -0.72 eV

C=CCN(C)[CH2:1][CH2:2][SH:3]>>C=CCN(C)[CH3:1].[CH2:2]=[S:3]
broken C1–C2, S3–H4; formed C1–H4
energy change 1.21 eV

CN(C[CH:2]=[CH2:1])C[CH2:3]S>>CN1C[C@@H:2]([CH3:1])[C@H:3](S)C1
broken C3–H4; formed C1–H4, C2–C3
energy change -0.86 eV

* * *

CC(F)C1=N[CH2:1][CH2:2]1>>CC(F)C(N=[CH2:1])=[CH2:2]
broken C1–C2
energy change -0.11 eV

CC(F)[C:1]1=[N:2][CH2:3][CH2:4]1>>CC(F)[C:1]#[N:2].[CH2:3]=[CH2:4]
broken C1–C4, N2–C3
energy change 0.18 eV

C1CC([CH:2]([CH3:1])[F:3])=N1>>C1CC([CH:2]=[CH2:1])=N1.[FH:3]
broken C1–H4, C2–F3; formed F3–H4
energy change 0.49 eV

C[CH:1](F)C1=[N:2]CC1>>C/[C:1](F)=C1/CC[NH:2]1
broken C1–H3; formed N2–H3
energy change 0.25 eV

C[CH:1](C1=N[CH2:3]C1)[F:2]>>C/[CH:1]=C1\C[CH:3]=N1.[FH:2]
broken C1–F2, C3–H4; formed F2–H4
energy change 0.64 eV

C[CH:1](C1=N[CH2:3]C1)[F:2]>>C/[CH:1]=C1/C[CH:3]=N1.[FH:2]
broken C1–F2, C3–H4; formed F2–H4
energy change 0.63 eV